Loss of hydrogen bromide, calculated barrier and reaction energy (electronic energies, gas phase; products apart; closed-shell steps only; from a machine-learned potential)

(barrier, reaction energy; kcal/mol)
O[C@@H]1[C@H](Br)[C@]12CCO2>>Br.O=C/C=C1\CCO1  21.5 ± 0.6  -12.3 ± 0.7
O=C[C@@H]1CN[C@@H](Br)[C@@H]1F>>Br.O=C[C@@H]1CN=C[C@@H]1F  23.8 ± 0.6  +19.4 ± 0.7
C=C(C)C(C)(O)Br>>Br.C=C(C)C(C)=O  24.3 ± 0.5  +7.2 ± 0.5
CC1=C(CBr)N[SiH2]O1>>Br.C=C1N[SiH2]OC1=C  30.8 ± 0.6  +18.8 ± 0.6
O/C(F)=C1\NOCCC1Br>>Br.O=C(F)C1=CCCON1  31.4 ± 0.8  -7.1 ± 0.7
CCC1=NC(F)(Br)ONC1>>Br.CCC1=CNOC(F)=N1  35.5 ± 0.7  +17.0 ± 0.8
C=C1[C@@H]([SiH3])C(=O)[C@]1(O)CBr>>Br.C=C1C(=O)CC(=O)C1[SiH3]  36.2 ± 0.7  -16.6 ± 0.7
COC(C)C(C)(C)Br>>Br.COC(C)=C(C)C  47.8 ± 0.6  +21.2 ± 0.6
C/C=C/C(CBr)C(C)=S>>Br.C=C(/C=C/C)C(C)=S  56.7 ± 0.7  +17.7 ± 0.6
CC(CBr)NC(C)(C)N>>Br.C=C(C)NC(C)(C)N  58.0 ± 0.7  +16.5 ± 0.6
CCC[C@@](C)(Cl)[C@H](O)CBr>>Br.C=C(O)C(C)(Cl)CCC  62.2 ± 0.8  +17.5 ± 0.7
C=C1P[C@@](C)(Br)[C@H]1C>>Br.C=C1PC(C)=C1C  63.9 ± 2.1  +15.2 ± 0.6